Easiest reactions found, calculated (gas phase, no zero-point energy; relative to separate molecules; closed-shell steps only)

Reactions of COC=C=CC(C)[SiH2]N
  C=C=C[C@H](C)[Si@H](N)OC   Ea = 65.1 ± 0.7 kcal/mol, energy change -41.3 ± 0.6 kcal/mol
  C/C(C=O)=C/C(C)[SiH2]N   Ea = 67.6 ± 0.6 kcal/mol, energy change -36.4 ± 0.6 kcal/mol  ([1,3] shift of a group)

Reactions of C1=CCC=C1.COC(=O)COC(=O)OC
  COC(=O)O[C@H](C(=O)OC)[C@@H]1C=CCC1   Ea = 50.4 ± 2.1 kcal/mol, energy change -21.7 ± 0.6 kcal/mol  (addition)
  COC(=O)COC(=O)OCC1C=CCC1   Ea = 59.6 ± 0.7 kcal/mol, energy change -21.2 ± 0.6 kcal/mol  (addition)

Reactions of N=C=NC(=O)N=O
  N#C/N=C(\O)N=O   Ea = 29.3 ± 2.1 kcal/mol, energy change 0.5 ± 2.1 kcal/mol  ([1,5] hydrogen shift)